[1,3] hydrogen shift, calculated (gas phase, no zero-point energy; closed-shell steps only)

(barrier, reaction energy; kcal/mol)
O=C(O)C1CO1 | OC(O)=C1CO1 | 78.5 ± 0.2 | 39.9 ± 0.3
C/C=C(/C)C(=S)[SiH2]F | C/C=C(C)\C(S)=[SiH]/F | 52.9 ± 0.6 | 22.8 ± 0.6
C=C=C=C=NC(=N)S | C=C=C=C=NC(N)=S | 30.3 ± 0.6 | -11.4 ± 0.6
CS(=O)(=O)C(=O)C1CO1 | CS(=O)(=O)/C(O)=C1/CO1 | 78.6 ± 0.6 | 16.5 ± 0.6
CC(Cl)CC(=O)NC=N | CC(Cl)/C=C(/O)NC=N | 62.7 ± 0.6 | 15.8 ± 0.6
NC(S)N1CCC1 | [NH3+]C([S-])N1CCC1 | 31.8 ± 0.5 | 19.0 ± 0.5
O=C(C(F)F)C1CO1 | O/C(=C1\CO1)C(F)F | 75.4 ± 0.6 | 17.1 ± 0.6
CC(=O)C(C)OP | C/C(O)=C(/C)OP | 70.7 ± 0.5 | 11.2 ± 0.5
NC(=C=O)C1CC1 | N=C(C=O)C1CC1 | 76.5 ± 0.6 | -13.0 ± 0.5
CC(=O)NC(C)OO | C=C(O)NC(C)OO | 68.1 ± 0.6 | 26.5 ± 0.6
CC(=O)OC(=O)C1CO1 | C=C(O)OC(=O)C1CO1 | 75.8 ± 0.4 | 18.0 ± 0.4
CC(Cl)CC(=O)NC=N | CC(Cl)CC(=O)/N=C/N | 43.7 ± 0.6 | -0.3 ± 0.6
COC1CC(=O)N1CN | COC1C=C(O)N1CN | 88.5 ± 0.6 | 31.4 ± 0.6
CO/C=C(/O)C=N | COCC(=O)C=N | 68.0 ± 0.5 | -0.5 ± 0.5
NC(S)N1CCC1 | NC([S-])[NH+]1CCC1 | 27.1 ± 0.5 | 12.2 ± 0.5
CC(=O)NCCOO | C/C(O)=N\CCOO | 47.0 ± 0.6 | 13.1 ± 0.6
O=C1COC(=O)C1Cl | O=C1OC=C(O)C1Cl | 78.6 ± 0.6 | 9.0 ± 0.6
O=C1N=C=CC=C=C1[SiH3] | O=C1N=C=CC=CC1=[SiH2] | 37.3 ± 0.7 | -8.9 ± 0.7
O=C(O)CC(=O)C1CO1 | O=C(O)C/C(O)=C1/CO1 | 72.5 ± 0.4 | 19.1 ± 0.4
N=C1CCCNN1 | NC1=NNCCC1 | 43.3 ± 0.5 | -6.6 ± 0.5
CC1(N)NN=C1CO | CC1([NH3+])[N-]N=C1CO | 60.0 ± 0.6 | 50.1 ± 0.6
CC1=CS[C@H](S)[C@@H](C)[C@@H]1N | CC1=C[SH+]C([S-])C(C)C1N | 42.2 ± 0.7 | 39.4 ± 0.7
S=C[C@H]1C=C2OC[C@@H]1O2 | S/C=C1/C=C2OCC1O2 | 56.9 ± 2.1 | -5.1 ± 2.1
NN1C[C@H]2C=NS[C@@H](O1)C2=S | NN1CC2C=NSC(=C2S)O1 | 67.8 ± 0.8 | 37.2 ± 0.8
N=C1CCCNN1 | NC1=CCCNN1 | 67.7 ± 0.5 | 7.5 ± 0.5